Easiest reactions found, calculated (electronic energies, gas phase; ±3 kJ/mol)

reactant: NCN1CC(=O)SC(=C=O)N1
product: N=C(C=O)SC(=O)C/N=C\N
reaction energy: -147 kJ/mol
barrier: 148 kJ/mol

reactant: NCN1CC(=O)SC(=C=O)N1
product: N=C(C=O)SC(=O)/C=N\CN
reaction energy: -84 kJ/mol
barrier: 199 kJ/mol

reactant: NCN1CC(=O)SC(=C=O)N1
product: NCN1C=C(O)SC(=C=O)N1
reaction energy: 51 kJ/mol
barrier: 313 kJ/mol

reactant: NCN1CC(=O)SC(=C=O)N1
product: N/C=N/CC(=O)SC(N)=C=O
reaction energy: -121 kJ/mol
barrier: 315 kJ/mol